Lowest calculated barriers found (gas phase, electronic energies; reactants and products apart)

reaction, barrier, reaction energy (kcal/mol)
C=CC(=C)C.COC(=O)CCN>>C=C(C)C(C)O/C(=C\CN)OC  49 ± 1  15 ± 1
C=CC(=C)C.COC(=O)CCN>>C=C(C)CC.COC(=O)/C=C/N  52 ± 2  -6 ± 1
C=CC(=C)C.COC(=O)CCN>>C=CC(C)CNCCC(=O)OC  56 ± 1  -12 ± 1
C=CC(=C)C.CC(=O)OCC(F)(F)F>>C=C(C)CCOC(=C)OCC(F)(F)F  54 ± 1  16 ± 1
C=CC(=C)C.CC(=O)OCC(F)(F)F>>C=C(C)C(CCC(F)(F)F)OC(C)=O  81 ± 1  -27 ± 1